Computed reactions, easiest found (gas phase, no zero-point energy; products apart; closed-shell steps only; from a machine-learned potential, ±0.02 eV)

Start: CC[C@H]1CC[C@H](O)C1(C)C
→ CCC(CCC=O)C(C)C: barrier 3.75 eV, ΔE 0.43 eV

* * *

Start: C/N=C/C(CN)SS
→ C/[NH+]=C/C(CN)S[S-]: barrier 0.60 eV, ΔE 0.28 eV
→ C=N.CN/C=C/SS: barrier 1.97 eV, ΔE 1.08 eV
→ CN/C=C(/CN)SS: barrier 2.74 eV, ΔE 0.04 eV